Calculated barriers (gas phase, electronic energies; closed-shell steps only; from a machine-learned potential)

From CCOC1CNCCO1

| product | barrier (kcal/mol) |
|---|---|
| C=C.OC1CNCCO1 | 74.9 ± 0.6 |
| CCO[C-]1C[NH2+]CCO1 | 74.9 ± 0.6 |
| CCO/C=C/NCCO | 75.7 ± 0.6 |
| CCOCCNCC=O | 78.4 ± 0.6 |
| CCO/C=C\NCCO | 81.8 ± 0.6 |
| C=NCC(OC)OCC | 116.1 ± 0.7 |

From [BH3-]C(C=[N+](C)C)B(O)O

| product | barrier (kcal/mol) |
|---|---|
| BC(CN(C)C)B(O)O | 9.1 ± 0.6 |
| BC(CB(O)O)N(C)C | 21.2 ± 0.7 |

From CCCC/N=C/O

| product | barrier (kcal/mol) |
|---|---|
| CCCCNC=O | 35.3 ± 0.5 |
| CCCCN=C=O.[H][H] | 84.4 ± 0.5 |

From C/C(N)=C(\C)CNO

| product | barrier (kcal/mol) |
|---|---|
| C/C(N)=C(\C)C=N.O | 59.6 ± 0.6 |

From CC1(Cl)COON=C1Cl

| product | barrier (kcal/mol) |
|---|---|
| C/C(Cl)=C(/Cl)N=O.C=O | 26.9 ± 0.6 |
| CC1(Cl)CO[N+]([O-])=C1Cl | 30.5 ± 2.1 |
| C[C@](Cl)(C=O)[C@@H](Cl)N=O | 43.2 ± 2.1 |
| C/C(COCl)=C(\Cl)N=O | 56.8 ± 2.1 |
| C/C(C=O)=C(\Cl)N=O.Cl | 58.2 ± 0.7 |

From CCC(C)(CN)OS

| product | barrier (kcal/mol) |
|---|---|
| CCC(C)(CN)[SH]=O | 57.6 ± 2.1 |
| CC/C(C)=C/N.OS | 58.4 ± 0.6 |
| C=C(CC)CN.OS | 59.8 ± 0.6 |
| C=N.CCC(C)OS | 107.7 ± 0.6 |

From CC1(C)C(=O)OC12CO2

| product | barrier (kcal/mol) |
|---|---|
| CC(C)=C1CO1.O=C=O | 38.5 ± 0.4 |
| CC1(C)C(=O)COC1=O | 52.1 ± 0.4 |
| CC(C)=C=O.O=C1CO1 | 53.4 ± 0.4 |
| CC1(C)C(=O)OC1C=O | 56.8 ± 0.4 |
| CC1(C)CC(=O)OC1=O | 63.0 ± 2.0 |

From C[C@]1(OCN=N)C[C@H]1O

| product | barrier (kcal/mol) |
|---|---|
| N#N.[CH2-][OH+][C@@]1(C)C[C@H]1O | 42.9 ± 0.7 |
| CO[C@@]1(C)C[C@H]1O.N#N | 46.8 ± 0.6 |
| C=O.C[C@@H]1C[C@H]1O.N#N | 65.5 ± 0.7 |
| CC(C)(C=O)OCN=N | 67.9 ± 2.1 |
| C=C1CC1O.N=NCO | 83.6 ± 0.6 |
| CC1(OCN=N)C=C1.O | 84.0 ± 0.7 |